Isomers, calculated energies in kcal/mol (gas phase, electronic energies; best shapes found; ±0.5 kcal/mol)

CC(=S)/C=C\O < C/C(S)=C/C=O < C=C(C)SC=O < C/C(S)=C\C=O < CC(=S)CC=O < C=C1CC(O)S1 < CC1=CC(O)S1
0, 2, 4, 5, 6, 14, 15

CC#C/C(Cl)=C\Cl < CC(Cl)=C=C=CCl < C=C=C=C(Cl)CCl < CC1=C(Cl)C/1=C/Cl < C/C(Cl)=C1C=C/1Cl < C[C@@H]1C2=C(Cl)[C@]21Cl
0, 9, 11, 22, 26, 39

C#C/C=C/C1CP1 < C#C[C@@H]1P[C@H]1C=C < C#C/C=C/CC=P < C#CC=C=CCP
0, 3, 6, 18

COCC1CC(=O)OC1=O < COCC1=C(O)OC(=O)C1 < COCC(=C=O)CC(=O)O < COCC(C=C=O)C(=O)O < C=C(O)OC(=O)/C=C/OC
0, 20, 25, 26, 32